Partners for CS(=O)(=O)C1=CC(=O)NC1=O: lowest calculated barriers found (gas phase, electronic energies; relative to separate molecules; ±4 kJ/mol)

| partner | products | barrier (kJ/mol) | reaction energy (kJ/mol) |
|---|---|---|---|
| formonitrile oxide | CS(=O)(=O)[C@@]12C=NO[C@@H]1C(=O)NC2=O | 27 | -176 |
| methylborane | B[C@@]1(S(C)(=O)=O)C(=O)NC(=O)[C@H]1C | 30 | -131 |
| methanol | COC1C(=O)NC(=O)C1=S(C)(=O)O | 70 | 42 |
| vinyl alcohol | CS1(=O)=C2C(=O)NC(=O)C2CC(O)O1 | 72 | -29 |
| hydrogen fluoride | CS(=O)(O)=C1C(=O)NC(=O)C1F | 114 | 77 |
| boron trifluoride | CS(=O)(OB(F)F)=C1C(=O)NC(=O)C1F | 131 | 122 |